Calculated start, saddle point and product (gas phase, no zero-point energy; from a machine-learned potential, ±0.6 kcal/mol)

CN=C=C(Cl)COC → C=C(Cl)/C=N/C.C=O (loss of formaldehyde)

16
reactant, positions in Å
C 0.178 -2.792 -0.467
N -0.977 -1.920 -0.662
C -1.058 -0.827 -0.125
C -1.248 0.374 0.376
Cl -2.021 0.524 1.923
C -0.825 1.637 -0.310
O 0.157 2.364 0.387
C 1.387 1.678 0.469
H -0.172 -3.718 -0.017
H 0.593 -3.028 -1.443
H 0.943 -2.340 0.163
H -0.475 1.376 -1.316
H -1.679 2.307 -0.395
H 2.100 2.360 0.922
H 1.743 1.390 -0.525
H 1.306 0.780 1.086

16
transition state, 47.0 kcal/mol above the reactant
C 0.732 -2.422 -0.166
N -0.552 -1.753 -0.258
C -0.677 -0.553 0.009
C -1.603 0.487 0.161
Cl -2.398 0.558 1.707
C -1.343 1.652 -0.527
O 0.317 2.244 0.190
C 1.187 1.288 0.279
H 0.661 -3.194 0.597
H 0.938 -2.908 -1.116
H 1.543 -1.734 0.085
H -0.948 1.561 -1.528
H -1.910 2.541 -0.306
H 1.641 1.130 1.261
H 1.857 1.125 -0.574
H 0.505 0.144 0.249

16
product, -5.3 kcal/mol relative to the reactant
C 0.002 -2.691 -0.244
N -1.087 -1.834 0.175
C -0.911 -0.585 0.035
C -1.917 0.411 0.412
Cl -3.409 -0.168 1.054
C -1.687 1.719 0.268
O 1.760 1.646 -0.605
C 2.835 1.950 -0.153
H 0.325 -3.290 0.607
H -0.365 -3.381 -1.002
H 0.860 -2.139 -0.643
H -0.735 2.040 -0.130
H -2.423 2.457 0.544
H 2.928 2.485 0.802
H 3.770 1.702 -0.675
H 0.005 -0.157 -0.384

Changing bonds at start, saddle and product (Å; atoms numbered as listed): C6-O7 1.41, 1.90, 3.56; C8-H16 1.09, 1.33, 3.54; C3-H16 3.10, 1.39, 1.09